Calculated barriers (gas phase, electronic energies; relative to separate molecules; ±3 kJ/mol)

reaction, barrier (kJ/mol)
CCNOC(N)(O)SS>>CCNOC(N)=O.SS  96
CCNOC(N)(O)SS>>CCNO.NC(=O)SS  155
CCNOC(N)(O)SS>>CCNOC(=O)SS.N  166
CPC(C)=S.Cc1nc(=O)oo1>>C=C(PC)SC1(O)N=C(C)OO1  156
CPC(C)=S.Cc1nc(=O)oo1>>CC(=S)P(C)C1(C)NC(=O)OO1  182
CPC(C)=S.Cc1nc(=O)oo1>>CC(=S)P(C)C1(O)N=C(C)OO1  208
CPC(C)=S.Cc1nc(=O)oo1>>CP[C@]1(C)OC2=N[C@@](C)(OO2)S1  219
CC#CC1(F)C=C(C)C1>>C=C(C)/C=C(/F)C#CC  142
CC#CC1(F)C=C(C)C1>>CC#CC1=CC(C)=C1.F  279
CC#CC1(F)C=C(C)C1>>C#CC.C=C1C=C(F)C1  323
CC[C@H]1O[C@H](F)[C@]1(C)CC>>CC/C=C(\C)CC.O=CF  226
CC[C@H]1O[C@H](F)[C@]1(C)CC>>CC/C(C)=C\F.CCC=O  294